[1,4] hydrogen shift, calculated barrier (gas phase, no zero-point energy; closed-shell steps only; machine-learned potential)

barrier in kJ/mol
C=C(C(=C)N(C)N)C(C)C → C=C([C-](C)[N+](=C)N)C(C)C: 317 ± 3
CNCC(=S)N[C]C1=CC1 → CNCC(=S)N=C=C1CC1: 187 ± 3
CC(N)C(=O)C(=O)F → CC(=[NH2+])/C([O-])=C(\O)F: 264 ± 2
C=C1OCC(=O)N1O → Cc1occ([O-])[n+]1O: 327 ± 3
C=C(CC(C)=O)C(=C)OC → C=[O+][C-](C)C(=C)CC(C)=O: 248 ± 2
NN[SiH]1CN=C=CO1 → N[N-][SiH]1C[N+]#CCO1: 199 ± 9
N#CC/C=C(/N)C(O)=S → N#CCCC(=[NH2+])C(=O)[S-]: 139 ± 3
C=CCB(C=O)C(Cl)C(O)O → C=C/C=[B-](\C=[OH+])C(Cl)C(O)O: 186 ± 4
C=C=C(F)NC(C=C)CC → C=C/C(F)=[NH+]\[C-](C=C)CC: 145 ± 3
NSC(Cl)(Br)COC#COP → NSC(Cl)(Br)CO/C=[C-]/[O+]=P: 148 ± 3